Computed reactions and their energies (gas phase, no zero-point energy; products apart; closed-shell steps only; ±0.6 kcal/mol)

From C#CCCC(=O)/C=C(\[O-])CCCO
* C#CCCC(=O)C(CCO)C(=C)[O-], ΔE = 19.2 kcal/mol
* C#CCC/C(C=O)=C(\[O-])CCCO, ΔE = 0.5 kcal/mol
From CCN1CCC=C1N
* C=C.NC1=NCCC1, ΔE = 8.9 kcal/mol
* CC[NH+]1CCC=C1[NH-], ΔE = 31.9 kcal/mol
* CCN1CCCC1=N, ΔE = -13.8 kcal/mol
* C=CC/C(N)=N/CC, ΔE = 1.8 kcal/mol